Partners for COC(=O)/C=C/c1ccco1: lowest computed barriers found (gas phase, no zero-point energy; relative to separate molecules)

- methanethiol → COC(=O)CC(SC)c1ccco1 (barrier 44.3 ± 2.2 kcal/mol, reaction energy -15.9 ± 0.9 kcal/mol)
- ammonia → COC(=O)CC(N)c1ccco1 (barrier 48.7 ± 0.8 kcal/mol, reaction energy -9.6 ± 0.8 kcal/mol)
- hydrogen cyanide → COC(=O)[C@H]1C=N[C@H]2C=COC2=C1 (barrier 33.5 ± 1.0 kcal/mol, reaction energy 0.2 ± 0.9 kcal/mol)
- hydrogen bromide → COC(O)(Br)/C=C/c1ccco1 (barrier 15.0 ± 0.8 kcal/mol, reaction energy 7.8 ± 0.9 kcal/mol)
- ozone → COC(=O)[C@H]1OOO[C@@H]1c1ccco1 (barrier 5.4 ± 0.6 kcal/mol, reaction energy -44.2 ± 0.6 kcal/mol)
- hydrogen fluoride → COC(O)(F)/C=C/c1ccco1 (barrier 33.5 ± 0.8 kcal/mol, reaction energy 5.8 ± 0.8 kcal/mol)